Easiest reactions found, calculated (electronic energies, gas phase; products apart, ions in contact; closed-shell steps only; machine-learned potential)

From N[C@H]1C=C[C@H](N)C1

| product | barrier (kJ/mol) | reaction energy (kJ/mol) | kind |
|---|---|---|---|
| N.NC1=CC=CC1 | 246 ± 2 | 22 ± 2 | loss of ammonia |
| N[C@@H]1C=CC[C@H]1N | 303 ± 2 | -6 ± 2 | [1,3] shift of a group |
| N[C@@H]1C[C@@]2(N)C[C@@H]12 | 316 ± 9 | 106 ± 2 |  |
| N=C1C=CC(N)C1.[H][H] | 424 ± 2 | 95 ± 2 | loss of hydrogen |

From CCN(CC)C(C)(Cl)CF

| product | barrier (kJ/mol) | reaction energy (kJ/mol) | kind |
|---|---|---|---|
| C=C(CF)N(CC)CC.Cl | 85 ± 3 | 74 ± 3 | loss of hydrogen chloride |
| C=C.CCNC(C)(Cl)CF | 309 ± 3 | 69 ± 3 | loss of ethylene |
| C=C(CF)[NH+](CC)CC.[Cl-] | 326 ± 3 | 158 ± 3 | loss of chloride |
| CCN(CCCl)C(C)CF | 355 ± 3 | 19 ± 3 |  |
| C[CH-][NH+](CC)C(C)(Cl)CF | 382 ± 3 | 275 ± 3 | [1,2] hydrogen shift |
| C.CCN(CC)/C(Cl)=C/F | 462 ± 9 | 85 ± 3 | loss of methane |

From CCO/C(C)=N\CPF

| product | barrier (kJ/mol) | reaction energy (kJ/mol) | kind |
|---|---|---|---|
| C=C.CC(=O)NCPF | 214 ± 3 | -2 ± 3 | loss of ethylene |
| CCO/C(C)=N\C=P.F | 263 ± 3 | 128 ± 3 | loss of hydrogen fluoride |
| C=C(NCPF)OCC | 265 ± 3 | 31 ± 3 | [1,3] hydrogen shift |
| CC.CC(=O)/N=C/PF | 271 ± 3 | 22 ± 3 | loss of ethane |
| C=C=NCPF.CCO | 304 ± 3 | 139 ± 3 | loss of ethanol |
| C/C=N/CPF.CC=O | 346 ± 3 | 52 ± 3 | loss of acetaldehyde |

From CC1CCN1C=O

| product | barrier (kJ/mol) | reaction energy (kJ/mol) | kind |
|---|---|---|---|
| C=CCC/N=C/O | 216 ± 2 | 26 ± 2 |  |
| C=CCC/N=C\O | 220 ± 2 | 39 ± 2 |  |
| C/C=C/C/N=C\O | 266 ± 2 | 31 ± 2 |  |
| C=CC.C=NC=O | 289 ± 2 | 119 ± 2 | retro-[2+2] cycloaddition |
| CC1CCN=CO1 | 299 ± 2 | -31 ± 2 | [1,3] shift of a group |
| CCCCN=C=O | 304 ± 9 | -70 ± 2 |  |
| C/C=N/C=O.C=C | 306 ± 2 | 101 ± 2 | retro-[2+2] cycloaddition |
| C=O.CC1=NCC1 | 348 ± 2 | 157 ± 2 | loss of formaldehyde |

From C/C=C/C[SiH2]C(F)CO

| product | barrier (kJ/mol) | reaction energy (kJ/mol) | kind |
|---|---|---|---|
| C[C@H]1CC[SiH2][C@@H](F)CO1 | 260 ± 3 | -35 ± 3 |  |
| F.[CH2-]/[O+]=C/[SiH2]C/C=C/C | 449 ± 9 | 270 ± 3 | loss of hydrogen fluoride |

From C[C@](O)(ON)[C@@H](O)Br

| product | barrier (kJ/mol) | reaction energy (kJ/mol) | kind |
|---|---|---|---|
| Br.CC(O)(C=O)ON | 149 ± 2 | 54 ± 2 | loss of hydrogen bromide |
| C=C(O)C=O.[Br-].[NH3+]O | 190 ± 2 | 57 ± 2 |  |
| Br.CC(O)C(=O)ON | 216 ± 3 | 0 ± 2 | loss of hydrogen bromide |
| CC(=O)C(O)Br.NO | 217 ± 2 | 48 ± 2 |  |

From CC(=O)[C@H]1OCCO[C@]1(C)Cl

| product | barrier (kJ/mol) | reaction energy (kJ/mol) | kind |
|---|---|---|---|
| C=C1OCCOC1C(C)=O.Cl | 146 ± 3 | 87 ± 3 | loss of hydrogen chloride |
| C/C(O)=C1\OCCOC1(C)Cl | 302 ± 3 | 35 ± 3 | [1,3] hydrogen shift |
| CC(=O)/C(OCCO)=C(/C)Cl | 327 ± 3 | 51 ± 3 |  |
| C=CO[C@H](C(C)=O)[C@](C)(O)Cl | 354 ± 3 | 16 ± 3 |  |
| C=CO[C@](C)(Cl)[C@H](O)C(C)=O | 358 ± 3 | 29 ± 3 |  |

From O=C=C1C(=O)CCP1F

| product | barrier (kJ/mol) | reaction energy (kJ/mol) | kind |
|---|---|---|---|
| F.O=C=C1P=CCC1=O | 272 ± 3 | 159 ± 3 | loss of hydrogen fluoride |
| O=C=C1C(O)=CCP1F | 308 ± 3 | 64 ± 3 | [1,3] hydrogen shift |
| O=C=CCP(F)C=C=O | 327 ± 3 | 123 ± 3 |  |
| O=C=CCP(F)C#CO | 370 ± 3 | 261 ± 3 |  |